Lowest calculated barriers found (gas phase, electronic energies; reactants and products apart; closed-shell steps only; ±3 kJ/mol)

C#CC(=N)Br.C=C=CC(N)O
→ C#C[C@H](C(=C)C(=N)Br)[C@@H](N)O: activation energy 134 kJ/mol; reaction energy -181 kJ/mol  (addition)

* * *

CC[C@H]1NC(=N)[C@H]1NOC
→ CCC1NC(=N)C1=N.CO: activation energy 245 kJ/mol; reaction energy -87 kJ/mol  (loss of methanol)
→ CC[C@H]1NC(=N)N[C@H]1OC: activation energy 251 kJ/mol; reaction energy -249 kJ/mol
→ CCC(C=N)NC(=N)OC: activation energy 259 kJ/mol; reaction energy -200 kJ/mol
→ CC[C@@H](N)[C@@H](C#N)NOC: activation energy 317 kJ/mol; reaction energy -54 kJ/mol
→ CCC(CNOC)NC#N: activation energy 367 kJ/mol; reaction energy -30 kJ/mol

* * *

CCN/C=C(/O)C(C)C
→ CCNCC(=O)C(C)C: activation energy 253 kJ/mol; reaction energy -48 kJ/mol  ([1,3] hydrogen shift)
→ C=C.CC(C)C(O)C=N: activation energy 261 kJ/mol; reaction energy 64 kJ/mol  (loss of ethylene)
→ CCN[C]C(O)C(C)C: activation energy 265 kJ/mol; reaction energy 107 kJ/mol  ([1,2] hydrogen shift)
→ CCNC#CC(C)C.O: activation energy 325 kJ/mol; reaction energy 116 kJ/mol  (loss of water)
→ CCC.CCNC=C=O: activation energy 402 kJ/mol; reaction energy 96 kJ/mol

* * *

C=[N+](C)[O-].COC(=O)COC(=O)OC
→ COCN(C)OC(=O)OCC(=O)OC: activation energy 172 kJ/mol; reaction energy -41 kJ/mol
→ COC(=O)CON(C)COC(=O)OC: activation energy 279 kJ/mol; reaction energy -64 kJ/mol